[1,6] hydrogen shift, calculated barrier (electronic energies, gas phase; closed-shell steps only; from a machine-learned potential, ±0.6 kcal/mol)

barrier in kcal/mol
C/C=C(/N)C=C=C(C)O → CCC(=[NH2+])C=C=C(C)[O-]: 35.3
C=C(S)C(O)=C=CO → CC(=[SH+])C(O)=C=C[O-]: 42.7
C=C/C(F)=C(/F)OC → C=[O+][C-](F)/C(F)=C\C: 51.1
C=C=CC#CNC → C=CC=C=[C-][NH+]=C: 61.4
C/N=C1/OCN=C=C1O → C=NC1=C(O)[C]NCO1: 63.0
C/C=C/SNC(N)=O → CC/C=[S+]\NC(=N)[O-]: 64.5